Calculated barriers (electronic energies, gas phase; relative to separate molecules; closed-shell steps only; from a machine-learned potential)

Reactant: C=NC(N)C(=C)C=C=O
Product: C#N.C/C(C=C=O)=C/N
Barrier: 177 ± 3 kJ/mol

Reactant: C=NC(N)C(=C)C=C=O
Product: N[C@H]1N2CC[C@]12C=C=O
Barrier: 201 ± 3 kJ/mol

Reactant: C=NC(N)C(=C)C=C=O
Product: C=NC1NC(=O)C=C1C
Barrier: 253 ± 3 kJ/mol

---

Reactant: C=C(N)OCC.OCPC(F)F
Product: CCOC(C)(N)OCPC(F)F
Barrier: 110 ± 4 kJ/mol

Reactant: C=C(N)OCC.OCPC(F)F
Product: CCOC(N)CP(CO)C(F)F
Barrier: 208 ± 4 kJ/mol

---

Reactant: FC1N=CCO1.N=C/C(N)=C\Cl
Product: N/C(=C/Cl)[C@H](N)N1C=CO[C@H]1F
Barrier: 157 ± 4 kJ/mol

Reactant: FC1N=CCO1.N=C/C(N)=C\Cl
Product: N=C=C(N)[C@H](Cl)[C@@H]1CO[C@@H](F)N1
Barrier: 183 ± 4 kJ/mol

---

Reactant: CN[Si]1(C)CCCCN1
Product: C.C/N=[Si]1/CCCCN1
Barrier: 325 ± 3 kJ/mol

Reactant: CN[Si]1(C)CCCCN1
Product: C=CCC[Si](C)(N)NC
Barrier: 331 ± 3 kJ/mol

Reactant: CN[Si]1(C)CCCCN1
Product: C.CN[Si]1=NCCCC1
Barrier: 338 ± 3 kJ/mol

Reactant: CN[Si]1(C)CCCCN1
Product: CCCCN/[Si](C)=N/C
Barrier: 340 ± 3 kJ/mol

Reactant: CN[Si]1(C)CCCCN1
Product: C=[Si](NC)NCCCC
Barrier: 368 ± 3 kJ/mol

Reactant: CN[Si]1(C)CCCCN1
Product: CN[Si@]1(C)CC[C@H](C)N1
Barrier: 461 ± 3 kJ/mol

---

Reactant: C=CCC(C)(O)/C(O)=C/S
Product: C[C@H]1C[C@](C)(O)C(=O)[C@H]1S
Barrier: 179 ± 3 kJ/mol

Reactant: C=CCC(C)(O)/C(O)=C/S
Product: C[C@H]1C[C@@](C)(O)/C(=C/S)O1
Barrier: 233 ± 3 kJ/mol

Reactant: C=CCC(C)(O)/C(O)=C/S
Product: C=CC[C@](C)(O)[C@@H](O)C=S
Barrier: 339 ± 3 kJ/mol

Reactant: C=CCC(C)(O)/C(O)=C/S
Product: C.C=CCC(=O)/C(O)=C/S
Barrier: 367 ± 3 kJ/mol

---

Reactant: C=C1OC=C=COC1(P)S
Product: O=CC1=CO/C(=C(\P)S)C1
Barrier: 117 ± 9 kJ/mol

Reactant: C=C1OC=C=COC1(P)S
Product: O=CC1=CO/C(=C(/P)S)C1
Barrier: 119 ± 9 kJ/mol

Reactant: C=C1OC=C=COC1(P)S
Product: C#C[C@H]1CC(=O)[C@@](P)(S)O1
Barrier: 131 ± 3 kJ/mol

Reactant: C=C1OC=C=COC1(P)S
Product: C=C(O/C=C\C=O)C(P)=S
Barrier: 157 ± 3 kJ/mol

Reactant: C=C1OC=C=COC1(P)S
Product: C=C(OC=C=CO)C(P)=S
Barrier: 168 ± 3 kJ/mol

Reactant: C=C1OC=C=COC1(P)S
Product: C=C1O[C@H]2C=CO[C@]1(S)P2
Barrier: 192 ± 3 kJ/mol

Reactant: C=C1OC=C=COC1(P)S
Product: C=C1OC=C=COC1=P.S
Barrier: 212 ± 3 kJ/mol

---

Reactant: CC/C(F)=C(\F)C(C)C=O
Product: CC/C(F)=C(F)/C(C)=C/O
Barrier: 290 ± 3 kJ/mol

Reactant: CC/C(F)=C(\F)C(C)C=O
Product: CC[C@]1(F)OC=C(C)[C@@H]1F
Barrier: 291 ± 3 kJ/mol

Reactant: CC/C(F)=C(\F)C(C)C=O
Product: CC/C(F)=C(F)/C(C)=C\O
Barrier: 293 ± 3 kJ/mol

Reactant: CC/C(F)=C(\F)C(C)C=O
Product: CCC(F)=C=C(C)C=O.F
Barrier: 303 ± 3 kJ/mol

Reactant: CC/C(F)=C(\F)C(C)C=O
Product: CC/C(F)=C(\F)CC(C)=O
Barrier: 316 ± 9 kJ/mol

Reactant: CC/C(F)=C(\F)C(C)C=O
Product: CC=C=C(F)C(C)C=O.F
Barrier: 319 ± 3 kJ/mol

---

Reactant: C=C=CBr.FC1=NSCO1
Product: C=C1N=C(F)OCSC1Br
Barrier: 145 ± 3 kJ/mol

Reactant: C=C=CBr.FC1=NSCO1
Product: C#C[C@H](Br)[C@@]1(F)NSCO1
Barrier: 158 ± 3 kJ/mol

Reactant: C=C=CBr.FC1=NSCO1
Product: C#C[C@H](Br)[C@]1(F)NSCO1
Barrier: 168 ± 3 kJ/mol

Reactant: C=C=CBr.FC1=NSCO1
Product: FC1(CC#CBr)NSCO1
Barrier: 171 ± 3 kJ/mol

Reactant: C=C=CBr.FC1=NSCO1
Product: C=C=C(Br)C1(F)NSCO1
Barrier: 265 ± 3 kJ/mol